Calculated reaction path (gas phase, electronic energies; machine-learned potential, ±0.6 kcal/mol)

CC[C@@H]1C(=O)C[C@H]1N → CC/C=C(/O)CC=N

Start (Å)
C -0.28 2.46 -0.59
C 0.59 1.29 -0.17
C -0.10 -0.06 -0.37
C -1.18 -0.32 0.68
O -2.29 0.09 0.85
C -0.31 -1.34 1.42
C 0.67 -1.29 0.23
N 0.67 -2.52 -0.53
H -0.54 2.38 -1.65
H 0.24 3.40 -0.44
H -1.21 2.48 -0.02
H 0.88 1.39 0.88
H 1.52 1.28 -0.75
H -0.43 -0.18 -1.40
H -0.77 -2.30 1.63
H 0.09 -0.92 2.34
H 1.70 -1.06 0.50
H -0.28 -2.79 -0.78
H 1.17 -2.41 -1.40

Saddle point (Å), 31 kcal/mol above the start
C 0.03 2.78 -0.07
C 0.61 1.37 -0.13
C -0.38 0.38 -0.65
C -1.08 -0.60 0.07
O -2.02 -1.30 -0.35
C -0.26 -1.17 1.26
C 0.65 -1.74 0.25
N 0.28 -2.85 -0.38
H -0.31 3.09 -1.06
H 0.77 3.50 0.28
H -0.83 2.82 0.60
H 0.98 1.09 0.86
H 1.49 1.39 -0.79
H -0.80 0.61 -1.63
H -0.85 -1.90 1.80
H 0.21 -0.45 1.91
H 1.64 -1.35 0.07
H -0.74 -2.98 -0.40
H 0.75 -3.09 -1.23

Product (Å), 2 kcal/mol from the start
C -0.38 2.94 0.18
C 0.45 1.73 -0.25
C -0.41 0.64 -0.82
C -0.58 -0.59 -0.34
O -1.46 -1.44 -0.95
C 0.10 -1.18 0.87
C 0.90 -2.39 0.45
N 0.30 -3.44 0.07
H -0.96 3.33 -0.66
H 0.26 3.75 0.54
H -1.08 2.67 0.97
H 1.03 1.37 0.60
H 1.17 2.05 -1.00
H -0.99 0.89 -1.70
H -0.67 -1.51 1.57
H 0.73 -0.45 1.37
H 1.99 -2.29 0.45
H -1.23 -2.34 -0.70
H 0.95 -4.15 -0.23

Bond lengths, start to saddle to product (Å; atoms in order): C3–C7 1.56, 2.52, 3.54; N8–H18 1.01, 1.02, 2.03; O5–H18 3.87, 2.11, 0.97